Calculated relative energies of isomers, kcal/mol (gas phase, electronic energies; best shapes found; from a machine-learned potential, ±0.6 kcal/mol)

isomer,energy
CC(Cl)N1CC=CC1,0
C/C=C\C=N\C(C)Cl,4
C/C=C/C/N=C(/C)Cl,4
C/C=C\C/N=C(/C)Cl,5
C=CC(CCl)/N=C/C,11
C=CC(Cl)C/N=C/C,11
C=C[C@H]1CN1[C@@H](C)Cl,24
C=C[CH-][N+](=C)C(C)Cl,45
C=[C-]C1C[NH+]1C(C)Cl,96

isomer,energy
CP1C(N)=CC1(C)C(N)=O,0
CPC(C)(C=C=N)C(N)=O,17
CP/C(N)=C\C1(C)OC1=N,45

isomer,energy
CS/C(Cl)=C(/O)C(=N)F,0
CSC(F)(Cl)C(O)=C=N,27
CS[C@](F)(Cl)[C@@]1(O)C=N1,33

isomer,energy
C[C@]1(N)CCO[C@H](N)C1,0
CC(N)(CC=O)CCN,10
CC(C)(N)CCOC=N,10
CC(=N)CCOC(C)N,16
CC(N)(CC=N)CCO,18